Loss of acetylene, calculated (electronic energies, gas phase; products apart, ions in contact; closed-shell steps only)

barrier, reaction energy in eV
C=CO/C(C=C)=C(\C)Cl | C#C.C=CC(=O)C(C)Cl | 2.66 ± 0.03 | 1.01 ± 0.03
C=CO/C(=C/Cl)C(=C)OCC | C#C.C=C(OCC)C(=O)CCl | 2.68 ± 0.03 | 0.77 ± 0.03
C=C[C@@]1(N(C)O)C=CS[C@@H]1O | C#C.CN(O)C1=CCSC1O | 3.10 ± 0.03 | 1.64 ± 0.03
C=CC/C([O-])=C/C(C)=O | C#C.C=C([O-])CC(C)=O | 3.24 ± 0.02 | 1.98 ± 0.02
C=CC/N=C/NO | C#C.C=NCNO | 3.40 ± 0.02 | 2.13 ± 0.02
C#C[C@@](O)(CCN)[C@H](N)C=C | C#C.C=CC(N)C(=O)CCN | 3.49 ± 0.04 | 0.57 ± 0.03
C#CC(F)C1=NCC1 | C#C.F/C=C1\CC=N1 | 3.51 ± 0.02 | 1.21 ± 0.02
C=COCOC(=C)Cl | C#C.C=C(Cl)OCO | 3.62 ± 0.02 | 1.29 ± 0.02
C=CO/C(=C/Cl)C(=C)OCC | C#C.C=C(OCC)/C(O)=C\Cl | 3.68 ± 0.03 | 1.23 ± 0.03
C=CC(=C=O)C(C)(C)C | C#C.CC(C)(C)C#CO | 3.76 ± 0.02 | 3.04 ± 0.02
C#CP(C)CSC#CCS | C#C.C=PCSC#CCS | 4.15 ± 0.03 | 1.51 ± 0.03